Computed reactions, easiest found (gas phase, no zero-point energy; products apart; closed-shell steps only; from a machine-learned potential)

Reactant: C#CC#COC(=C)C
Product: C#CC=C=O.C=C=C
Barrier: 44.7 ± 0.3 kcal/mol
Reaction energy: +3.2 ± 0.4 kcal/mol

Reactant: C#CC#COC(=C)C
Product: C#CC(=C=O)C(=C)C
Barrier: 52.5 ± 2.0 kcal/mol
Reaction energy: -38.0 ± 0.3 kcal/mol

Reactant: C#CC#COC(=C)C
Product: C#CC#CO.C=C=C
Barrier: 68.0 ± 0.3 kcal/mol
Reaction energy: +31.1 ± 0.3 kcal/mol

Reactant: CNC1=C=C(C)CCO1
Product: C=C(C)C#CNC.C=O
Barrier: 47.2 ± 0.6 kcal/mol
Reaction energy: +22.4 ± 0.6 kcal/mol

Reactant: CNC1=C=C(C)CCO1
Product: CC1=C(C)C(=N)OCC1
Barrier: 56.8 ± 0.7 kcal/mol
Reaction energy: -50.5 ± 0.6 kcal/mol

Reactant: CNC1=C=C(C)CCO1
Product: CNC#CC(C)CC=O
Barrier: 59.1 ± 0.6 kcal/mol
Reaction energy: -4.1 ± 0.6 kcal/mol

Reactant: C=C(C)OC[SiH](C)COC
Product: C=[Si](C)COC.CC(C)=O
Barrier: 58.5 ± 0.7 kcal/mol
Reaction energy: +19.7 ± 0.7 kcal/mol

Reactant: C=C(C)OC[SiH](C)COC
Product: COC[Si@]1(C)CO[C@@H](C)C1
Barrier: 63.6 ± 0.8 kcal/mol
Reaction energy: -19.3 ± 0.7 kcal/mol

Reactant: C=C(C)OC[SiH](C)COC
Product: C=C(C)O[SiH](CC)COC
Barrier: 72.0 ± 0.7 kcal/mol
Reaction energy: -32.1 ± 0.7 kcal/mol

Reactant: C=C(C)OC[SiH](C)COC
Product: C#CC.COC[SiH](C)CO
Barrier: 82.1 ± 0.7 kcal/mol
Reaction energy: +34.0 ± 0.7 kcal/mol

Reactant: C=C(C)OC[SiH](C)COC
Product: C=C=C.COC[SiH](C)CO
Barrier: 87.8 ± 0.7 kcal/mol
Reaction energy: +35.4 ± 0.7 kcal/mol

Reactant: CC(=N)[C@H](CF)S[C@H](O)F
Product: CC(=N)C(CF)SC=O.F
Barrier: 39.4 ± 0.7 kcal/mol
Reaction energy: +1.5 ± 0.7 kcal/mol

Reactant: CC(=N)[C@H](CF)S[C@H](O)F
Product: CC(=N)C(S)CF.O=CF
Barrier: 49.5 ± 0.7 kcal/mol
Reaction energy: +4.5 ± 0.7 kcal/mol

Reactant: CN1OC(N)=CCC1=O
Product: CN1C(=O)CC1C(N)=O
Barrier: 26.4 ± 2.1 kcal/mol
Reaction energy: -47.4 ± 0.6 kcal/mol

Reactant: CN1OC(N)=CCC1=O
Product: C=CC(N)=O.CN=C=O
Barrier: 28.1 ± 2.1 kcal/mol
Reaction energy: -31.3 ± 0.6 kcal/mol

Reactant: CN1OC(N)=CCC1=O
Product: CN(O)C(=O)CC=C=N
Barrier: 65.7 ± 0.6 kcal/mol
Reaction energy: +19.8 ± 0.6 kcal/mol

Reactant: CN1OC(N)=CCC1=O
Product: CN1OC(N)=CC=C1O
Barrier: 68.4 ± 0.6 kcal/mol
Reaction energy: +21.4 ± 0.6 kcal/mol

Reactant: CCCC#C/N=C(\O)CC
Product: CCCC=C=NC(=O)CC
Barrier: 25.9 ± 0.7 kcal/mol
Reaction energy: -9.1 ± 0.7 kcal/mol

Reactant: CCCC#C/N=C(\O)CC
Product: C=C.C=C=C/N=C(\O)CC
Barrier: 59.5 ± 0.7 kcal/mol
Reaction energy: +30.3 ± 0.7 kcal/mol

Reactant: CCCC#C/N=C(\O)CC
Product: CC.CCCC#CN=C=O
Barrier: 92.3 ± 0.7 kcal/mol
Reaction energy: +12.4 ± 0.7 kcal/mol